Calculated reaction energies (gas phase, electronic energies; products in contact)

reaction, reaction energy (kcal/mol)
O=C(C[O-])CBr>>O=C1COC1.[Br-]  -21.3 ± 0.5
O=C(C[O-])CBr>>[O-]/C(=C\Br)CO  -13.8 ± 0.4
O=C(C[O-])CBr>>C=C=O.C=O.[Br-]  -20.3 ± 0.6
CC(=O)CC([O-])C(=O)C[SiH3]>>CC(=O)CC(O)/C([O-])=C/[SiH3]  -18.6 ± 0.7
CC(=O)CC([O-])C(=O)C[SiH3]>>C=CC(=O)C[SiH3].CC(=O)[O-]  -21.3 ± 0.7
CC(=O)CC([O-])C(=O)C[SiH3]>>C[C-]=O.O=C(C[SiH3])C1CO1  +62.3 ± 0.7
CC#CC([O-])C(=O)COC>>CC#CC(O)/C([O-])=C/OC  -6.8 ± 0.5
CC#CC([O-])C(=O)COC>>CC#CC(O)/C([O-])=C\OC  -5.8 ± 0.4
CC#CC([O-])C(=O)COC>>[CH2-]C#CC(O)C(=O)COC  +6.7 ± 0.4
CC#CC([O-])C(=O)COC>>CC#C/C(O)=C(\[O-])COC  -6.2 ± 0.4
CC#CC([O-])C(=O)COC>>C#C[O-].CC#CC=O.CO  +9.5 ± 0.5
N#CCCC(=O)C[O-]>>N#C[CH-]CC(=O)CO  +0.5 ± 0.6
N#CCCC(=O)C[O-]>>N#CC/C=C(/[O-])CO  -9.3 ± 0.6
N#CCCC(=O)C[O-]>>O=C1CCOC1.[C-]#N  +1.7 ± 0.6
N#CCCC(=O)C[O-]>>N#CCC/C([O-])=C\O  +1.3 ± 0.6
CC(=O)C([O-])c1ccc(Cl)cc1>>CC(=O)C(O)c1[c-]cc(Cl)cc1  +15.0 ± 0.8
CC(=O)C([O-])c1ccc(Cl)cc1>>C=C([O-])C(O)c1ccc(Cl)cc1  -4.8 ± 0.8
CC(=O)C([O-])c1ccc(Cl)cc1>>CC([O-])(C=O)c1ccc(Cl)cc1  +1.7 ± 0.8
CC(=O)C([O-])c1ccc(Cl)cc1>>C/C([O-])=C(\O)c1ccc(Cl)cc1  -5.9 ± 0.8
CC(=O)C([O-])c1ccc(Cl)cc1>>CC(=O)C=C1C=CC(=O)C=C1.[Cl-]  -9.6 ± 0.8
O=C(C[O-])CCl>>O=C1COC1.[Cl-]  -15.1 ± 0.4
O=C(C[O-])CCl>>[O-]/C(=C\Cl)CO  -13.1 ± 0.4
O=C(C[O-])CCl>>O=CC([O-])CCl  -4.2 ± 0.4
O=C(C[O-])CCl>>C=C=O.C=O.[Cl-]  -14.8 ± 0.4
O=C(C[O-])CCl>>[CH2-]OC(=O)CCl  +22.6 ± 0.4
O=C(C[O-])CCl>>[O-]/C(=C/O)CCl  +0.2 ± 0.4
O=C(C[O-])Cc1ccc(C(F)(F)F)cc1>>[O-]/C(=C\c1ccc(C(F)(F)F)cc1)CO  -24.4 ± 1.1
O=C(C[O-])Cc1ccc(C(F)(F)F)cc1>>O=[C-]COCc1ccc(C(F)(F)F)cc1  +45.1 ± 1.1
O=C(C[O-])Cc1ccc(C(F)(F)F)cc1>>FC(F)(F)c1cc[c-]cc1.O=C1COC1  +61.8 ± 1.1
O=C(C[O-])Cc1ccc(C(F)(F)F)cc1>>C#C[O-].C=O.FC(F)(F)c1ccccc1  +32.4 ± 1.1
C#CC([O-])C(C)=O>>C#CC(O)C(=C)[O-]  -7.0 ± 0.4
C#CC([O-])C(C)=O>>C#CC(=O)C(C)[O-]  +3.9 ± 0.3
C#CC([O-])C(C)=O>>C#C/C(O)=C(/C)[O-]  -4.7 ± 0.3
C#CC([O-])C(C)=O>>CC(=O)C1[C-]=CO1  +22.5 ± 0.3
C#CC([O-])C(C)=O>>[C-]#CC(O)C(C)=O  +3.9 ± 0.3